Calculated reaction energies (electronic energies, gas phase; reactants and products apart; from a machine-learned potential)

reactant: FC1=NCC1.SC1=NCCC1
product: F[C@@]1([C@]2(S)CCC=N2)CCN1
reaction energy: -0.84 ± 0.03 eV

reactant: FC1=NCC1.SC1=NCCC1
product: FC1(N2CCC=C2S)CCN1
reaction energy: -0.51 ± 0.03 eV

reactant: FC1=NCC1.SC1=NCCC1
product: FC1CCN1N1CCCC1=S
reaction energy: -0.36 ± 0.03 eV

* * *

reactant: CCOC#CC(C)C
product: C=C.CC(C)C=C=O
reaction energy: -0.48 ± 0.01 eV

reactant: CCOC#CC(C)C
product: CCC(=C=O)C(C)C
reaction energy: -1.61 ± 0.01 eV

reactant: CCOC#CC(C)C
product: CC(C)/C=C1/CCO1
reaction energy: -0.90 ± 0.01 eV

reactant: CCOC#CC(C)C
product: C#COCC.C=CC
reaction energy: 1.17 ± 0.01 eV